Addition: 6 computed examples (electronic energies, gas phase; relative to separate molecules; machine-learned potential, ±3 kJ/mol)

barrier in kJ/mol
C1=NC=CCN=1.CO/C(F)=C\O → CO[C@@](F)(C=O)[C@H]1CCN=C=N1: 117
C#CCC(O)O.C[SiH2]C(O)=S → C[SiH2]C(=O)S/C=C/CC(O)O: 127
CCSC(C)=O.N/C(F)=C(/N)S → CCS[C@@](C)(O)[C@](N)(F)C(=N)S: 152
C#CNC(=C)O.CC(=S)ON → C#CNC(=C)OC(C)(S)ON: 152
C=C1OC1F.NC/C(Cl)=C\O → N/C=C(/Cl)[C@@H](O)C[C@@H]1O[C@@H]1F: 178
C/N=C(/N)O.NC1=CPCC1 → C=N[C@@](N)(O)[C@@]1(N)CCPC1: 188